Loss of propene, calculated barrier and reaction energy (gas phase, electronic energies; products apart; closed-shell steps only; from a machine-learned potential)

(barrier, reaction energy; kJ/mol)
C=C(C)C(=C)OCCC | C=C(C)C(=C)O.C=CC | 305 ± 2 | 67 ± 2
CC(C)C1(Br)N=CCO1 | BrC1=NCCO1.C=CC | 288 ± 3 | 121 ± 3
C=C(SC)SSCCC | C=C(SC)SS.C=CC | 313 ± 3 | 110 ± 3
C[C@@H]1C[Si@H]1SO | C=CC.O[SiH]=S | 118 ± 9 | -203 ± 2
C=C(C)C(Br)OC(C)C | C=C(C)C(O)Br.C=CC | 248 ± 3 | 85 ± 3
C=C(C)C(=C)OCCC | C=C(C)C(C)=O.C=CC | 206 ± 2 | 21 ± 2
C=CC[C@@H]1N[Si@@]1(C)CN | C=CC.C[Si]1(CN)C=N1 | 205 ± 3 | 101 ± 3